Computed reactant, transition state and product (electronic energies, gas phase; from a machine-learned potential, ±0.6 kcal/mol)

NC(=C=S)C1CO1 → NC1=CCOC1=S ([1,3] shift of a group)

Start (Å)
N 1.540 0.379 0.986
C 0.417 0.611 0.147
C 0.363 1.579 -0.749
S 0.300 2.768 -1.755
C -0.755 -0.263 0.393
C -1.144 -1.310 -0.562
O -1.871 -0.085 -0.464
H 2.247 1.091 0.873
H 1.961 -0.523 0.802
H -0.995 -0.402 1.442
H -0.566 -1.419 -1.471
H -1.674 -2.185 -0.209

Saddle point (Å), 31.7 kcal/mol above the start
N 1.582 0.568 1.095
C 0.499 0.344 0.228
C 0.150 1.159 -0.808
S 0.211 2.458 -1.678
C -0.497 -0.621 0.486
C -1.250 -1.109 -0.673
O -1.705 0.222 -0.748
H 1.983 1.486 0.971
H 2.308 -0.129 1.023
H -0.748 -0.888 1.507
H -0.661 -1.434 -1.531
H -2.049 -1.812 -0.438

Product (Å), -53.3 kcal/mol from the start
N 1.366 0.902 1.086
C 0.414 0.278 0.327
C -0.224 1.002 -0.783
S 0.138 2.499 -1.305
C -0.154 -0.938 0.409
C -1.199 -1.045 -0.645
O -1.162 0.220 -1.330
H 1.744 1.731 0.651
H 2.039 0.317 1.546
H 0.071 -1.725 1.110
H -1.005 -1.822 -1.383
H -2.207 -1.175 -0.251

Bond lengths, start to saddle to product (Å; atoms in order): C5–O7 1.42, 1.92, 2.32; C3–O7 2.80, 2.08, 1.34